Calculated reactions (gas phase, no zero-point energy; closed-shell steps only; machine-learned potential)

reactant: C[C@@H]1C[C@H]2CC[C@]1(O)S2
product: C[C@@H]1C[C@H](S)CCC1=O
barrier: 53.4 ± 0.6 kcal/mol

reactant: C[C@@H]1C[C@H]2CC[C@]1(O)S2
product: C[C@@H]1C=CCC[C@]1(O)S
barrier: 66.5 ± 2.1 kcal/mol

reactant: C[C@@H]1C[C@H]2CC[C@]1(O)S2
product: C[C@@H]1CC=CC[C@]1(O)S
barrier: 67.1 ± 2.1 kcal/mol

reactant: C[C@@H]1C[C@H]2CC[C@]1(O)S2
product: CC[C@@H]1C[C@@H](C)C(=O)S1
barrier: 81.1 ± 0.6 kcal/mol

reactant: C[C@@H]1C[C@H]2CC[C@]1(O)S2
product: CCCC1CCC(=O)S1
barrier: 81.8 ± 0.6 kcal/mol

reactant: C[C@@H]1C[C@H]2CC[C@]1(O)S2
product: CC[C@]1(O)SC=C[C@H]1C
barrier: 117.3 ± 0.6 kcal/mol

reactant: CCC(O)(C=O)N(C)O
product: CC[C@@]1(O)[C@H](O)ON1C
barrier: 47.0 ± 0.6 kcal/mol

reactant: CCC(O)(C=O)N(C)O
product: CCC(=O)C=O.CNO
barrier: 47.3 ± 0.6 kcal/mol

reactant: CCC(O)(C=O)N(C)O
product: CCC(=O)N(C)C(O)O
barrier: 53.0 ± 0.7 kcal/mol

reactant: CCC(O)(C=O)N(C)O
product: CC[C@@]1(N(C)O)O[C@@H]1O
barrier: 56.3 ± 0.6 kcal/mol

reactant: CCC(O)(C=O)N(C)O
product: C=NC(O)(C=O)CC.O
barrier: 61.5 ± 0.6 kcal/mol

reactant: O=C(O)C[C@@H]1C=CCC[C@H]1CCO
product: C=C(O)O[C@H]1C=C[C@H](CCO)CC1
barrier: 62.0 ± 0.5 kcal/mol

reactant: B/C(C(=O)Cl)=C(\O)F
product: O=C=C([BH2-]Cl)C(=[OH+])F
barrier: 9.1 ± 0.6 kcal/mol

reactant: B/C(C(=O)Cl)=C(\O)F
product: BC1=C(Cl)OC1(O)F
barrier: 30.1 ± 0.6 kcal/mol

reactant: B/C(C(=O)Cl)=C(\O)F
product: BC(C(=O)F)C(=O)Cl
barrier: 40.4 ± 0.6 kcal/mol

reactant: B/C(C(=O)Cl)=C(\O)F
product: BC(=C=O)C(=O)Cl.F
barrier: 50.8 ± 0.6 kcal/mol

reactant: CCC12CC[BH-]1[NH2+]2
product: CCC1CCB1N
barrier: 39.5 ± 0.5 kcal/mol

reactant: CCC12CC[BH-]1[NH2+]2
product: BCCC(=N)CC
barrier: 43.2 ± 0.5 kcal/mol

reactant: CCC12CC[BH-]1[NH2+]2
product: C=[BH-][NH2+]C(=C)CC
barrier: 63.5 ± 0.5 kcal/mol

reactant: CCC12CC[BH-]1[NH2+]2
product: CC[BH-]1[NH+]=C1CC
barrier: 69.9 ± 2.1 kcal/mol

reactant: CCC12CC[BH-]1[NH2+]2
product: C=C.CCC1=[BH-][NH2+]1
barrier: 70.3 ± 2.1 kcal/mol

reactant: N[C@@H]1C=CCC[C@H]1C(F)F
product: FC(F)C1C=CC=CC1.N
barrier: 58.8 ± 0.7 kcal/mol

reactant: N[C@@H]1C=CCC[C@H]1C(F)F
product: FC(F)C1=CC=CCC1.N
barrier: 61.1 ± 0.7 kcal/mol

reactant: N[C@@H]1C=CCC[C@H]1C(F)F
product: F.NC1C=CCC/C1=C\F
barrier: 66.4 ± 0.7 kcal/mol

reactant: N[C@@H]1C=CCC[C@H]1C(F)F
product: [NH3+][C@@H]1[C-]=CCC[C@H]1C(F)F
barrier: 70.1 ± 0.7 kcal/mol

reactant: N[C@@H]1C=CCC[C@H]1C(F)F
product: C=CCCC(C=N)C(F)F
barrier: 75.0 ± 2.2 kcal/mol

reactant: N[C@@H]1C=CCC[C@H]1C(F)F
product: FC(F)[C@@H]1CCC[C@H]2N[C@H]21
barrier: 81.1 ± 0.7 kcal/mol

reactant: N[C@@H]1C=CCC[C@H]1C(F)F
product: N=C/C=C\CCCC(F)F
barrier: 104.9 ± 0.7 kcal/mol